Isomers, calculated energies in eV (gas phase, electronic energies; best shapes found; from a machine-learned potential, ±0.02 eV)

Nc1ccc(CCC[SiH3])cc1 < NC1=CCC2=CC1[SiH2]CCC2 < N=C1C=CC(CCC[SiH3])=CC1
0.00, 1.12, 1.18

---

BN/C=C/N(C)C < CN(C)C1BNC1 < B=NCCN(C)C < BN1CC1N(C)C < C[N+](C)=CC1[BH2-]N1 < C[N+](C)=C[BH-]1CN1
0.00, 0.16, 0.20, 0.88, 1.07, 1.17

---

O=C1CNCC1(O)Br < CNCC(=O)C(=O)Br < OC1=CNCC1(O)Br < O[C@@]1(Br)CN2C[C@@]21O
0.00, 0.43, 0.49, 1.69

---

CCCCCN=[N+]=[N-] < CCCC/C=N\N=N < C=N/N=N\CCCC < CCCC/C=N/[NH+]=[N-]
0.00, 0.53, 0.86, 1.34

---

C=N[C@H](NCO)O[C@@H](Cl)CO < OC[C@H](Cl)ON[C@H]1COCN1 < C=N[C@H](CO)NO[C@@H](Cl)CO
0.00, 1.19, 1.49

---

CC(F)=C1CCC1 < CC#CCCCF < FCCCC1=CC1
0.00, 0.28, 1.28